Calculated relative energies of isomers, kJ/mol (gas phase, electronic energies; best shapes found)

| isomer | energy |
|---|---|
| C/C=C(\C)C(C)(C)C=C=O | 0 |
| C=CC1(C)/C(=C/O)C1(C)C | 107 ± 2 |
| C/C=C(\C)C(C)(C)C#CO | 128 ± 2 |

---

| isomer | energy |
|---|---|
| COC1=CCC(=N)C#C1 | 0 |
| C=C(C=C=C1C=N1)OC | 63 ± 3 |
| C=C(C#CC1=CN1)OC | 156 ± 3 |
| COC1=C=C=C2NC2C1 | 233 ± 3 |

---

| isomer | energy |
|---|---|
| C=C(F)C(=O)CO | 0 |
| C=C1OCC1(O)F | 61 ± 2 |
| OC=C=C(F)CO | 121 ± 2 |
| F[C@H]1CO[C@@]12CO2 | 137 ± 2 |
| OCC1=C(F)CO1 | 151 ± 2 |
| OCC1=[O+][CH-]C1F | 344 ± 9 |

---

| isomer | energy |
|---|---|
| O=C1SS1=S | 0 |
| S=C1OSS1 | 45 ± 1 |
| [S-]SC1=[S+]O1 | 199 ± 2 |